Substituent effects on [R]C(C=O)CC(C)C, computed (gas phase, no zero-point energy; closed-shell steps only; lowest routes found; machine-learned potential)

R = methoxycarbonyl: COC(=O)C(C=O)CC(C)C → COC(=O)/C(=C\O)CC(C)C

barrier, kcal/mol
COC(=O)C(C=O)CC(C)C → COC(=O)/C(=C\O)CC(C)C: 63.7 ± 0.5
CC(C)CC(C=O)P(C)C → CC(C)C/C(=C/O)P(C)C: 67.2 ± 0.7
CC(C)CC(C=O)CCl → CC(C)C/C(=C/O)CCl: 69.1 ± 0.6
CC(C)CCC=O → CC(C)C/C=C/O: 70.5 ± 0.3
CC(C)CC(C=O)CO → CC(C)C/C(=C/O)CO: 73.5 ± 0.4